Calculated reaction path (gas phase, no zero-point energy; ±2 kJ/mol)

O=C(F)C1(Br)CCO1 → Br.O=C(F)C1=CCO1 (loss of hydrogen bromide)

Start (Å)
O 0.210 1.448 -2.070
C 0.085 0.315 -1.758
F -0.304 -0.625 -2.619
C 0.312 -0.260 -0.384
Br 2.068 -1.151 -0.484
C 0.158 0.646 0.832
C -0.754 -0.476 1.342
O -0.705 -1.123 0.035
H 1.061 0.857 1.391
H -0.364 1.564 0.582
H -1.774 -0.210 1.601
H -0.313 -1.119 2.100

Saddle point (Å), 198 kJ/mol above the start
O 0.468 1.317 -2.290
C 0.084 0.276 -1.888
F -0.130 -0.789 -2.644
C -0.284 0.027 -0.471
Br 2.568 -0.794 0.322
C -0.043 0.689 0.769
C -0.840 -0.483 1.343
O -0.879 -1.045 -0.051
H 1.109 0.403 0.887
H -0.218 1.739 0.953
H -1.856 -0.295 1.667
H -0.295 -1.180 1.971

Product (Å), 94 kJ/mol from the start
O 0.212 1.468 -2.355
C -0.239 0.460 -1.929
F -0.607 -0.553 -2.718
C -0.469 0.148 -0.514
Br 2.948 -1.056 1.075
C -0.353 0.795 0.658
C -0.851 -0.475 1.294
O -0.928 -1.067 -0.056
H 2.019 -0.156 0.489
H -0.071 1.778 0.982
H -1.839 -0.445 1.742
H -0.139 -1.029 1.901

Bond lengths, start to saddle to product (Å; atoms in order): C4–Br5 1.97, 3.07, 3.96; C6–H9 1.08, 1.19, 2.56; Br5–H9 2.93, 1.97, 1.42